Calculated reactions, lowest barriers found (gas phase, no zero-point energy; reactants and products apart; from a machine-learned potential)

Reactant: C/N=C(/C)[C@]1(C)C[C@@H]1S
Product: CN/C(C)=C(/C)CC=S
Barrier: 27.4 ± 0.6 kcal/mol
Reaction energy: -4.2 ± 0.6 kcal/mol

Reactant: C/N=C(/C)[C@]1(C)C[C@@H]1S
Product: CN/C(C)=C(\C)CC=S
Barrier: 34.0 ± 0.6 kcal/mol
Reaction energy: -2.6 ± 0.6 kcal/mol

Reactant: C/N=C(/C)[C@]1(C)C[C@@H]1S
Product: C/N=C(/C)C(C)(C)C=S
Barrier: 60.3 ± 0.6 kcal/mol
Reaction energy: -3.4 ± 0.6 kcal/mol

Reactant: CC(=C=C=C=O)/C=C/CN
Product: CC1=CC(CN)C(=O)C#C1
Barrier: 35.7 ± 0.7 kcal/mol
Reaction energy: 7.9 ± 0.7 kcal/mol

Reactant: CC(=C=C=C=O)/C=C/CN
Product: C=C(C=C=C=O)/C=C/CN
Barrier: 66.8 ± 0.7 kcal/mol
Reaction energy: -1.6 ± 0.7 kcal/mol

Reactant: C#C/C(S)=C/O.N=C/C(Cl)=C/O
Product: N=C[C@]1(Cl)[C@@H](O)C=C=C(S)[C@@H]1O
Barrier: 34.5 ± 0.8 kcal/mol
Reaction energy: -4.7 ± 0.8 kcal/mol

Reactant: C#C/C(S)=C/O.N=C/C(Cl)=C/O
Product: C=C(/C(S)=C/O)C(Cl)(C=N)C=O
Barrier: 35.4 ± 0.8 kcal/mol
Reaction energy: -32.7 ± 0.8 kcal/mol

Reactant: C#C/C(S)=C/O.N=C/C(Cl)=C/O
Product: N=C[C@]1(Cl)C=C=C(S)[C@H](O)[C@H]1O
Barrier: 39.3 ± 0.8 kcal/mol
Reaction energy: -5.6 ± 0.8 kcal/mol

Reactant: C#C/C(S)=C/O.N=C/C(Cl)=C/O
Product: N=CC(Cl)(C=O)/C=C/C(S)=C/O
Barrier: 39.5 ± 0.8 kcal/mol
Reaction energy: -39.1 ± 0.8 kcal/mol

Reactant: C=C(Cl)N(NO)C(C)P
Product: C/C(Cl)=N/C(C)P.N=O
Barrier: 28.0 ± 0.6 kcal/mol
Reaction energy: -1.3 ± 2.1 kcal/mol

Reactant: C=C(Cl)N(NO)C(C)P
Product: C/C(Cl)=N/NO.CC=P
Barrier: 35.4 ± 0.6 kcal/mol
Reaction energy: 5.2 ± 0.6 kcal/mol

Reactant: C=C(Cl)N(NO)C(C)P
Product: C[C-](Cl)/[N+](=N/O)C(C)P
Barrier: 39.1 ± 0.6 kcal/mol
Reaction energy: 14.2 ± 0.6 kcal/mol

Reactant: C=C(Cl)N(NO)C(C)P
Product: C[C@H]1P[C@](C)(Cl)N1NO
Barrier: 42.6 ± 2.1 kcal/mol
Reaction energy: -15.8 ± 0.6 kcal/mol

Reactant: C=C(Cl)N(NO)C(C)P
Product: C=C(Cl)NC(C)P.N=O
Barrier: 47.8 ± 0.6 kcal/mol
Reaction energy: 11.1 ± 0.6 kcal/mol

Reactant: C=C(Cl)N(NO)C(C)P
Product: C/C(Cl)=N/NO.C=CP
Barrier: 49.7 ± 0.6 kcal/mol
Reaction energy: 8.0 ± 0.6 kcal/mol

Reactant: C=C(Cl)N(NO)C(C)P
Product: C=C(Cl)NNO.CC=P
Barrier: 53.6 ± 0.6 kcal/mol
Reaction energy: 17.5 ± 0.6 kcal/mol

Reactant: CCC(Cl)(CC)SSC
Product: C/C=C(\CC)SSC.Cl
Barrier: 44.6 ± 0.6 kcal/mol
Reaction energy: 16.9 ± 0.6 kcal/mol

Reactant: CCC(Cl)(CC)SSC
Product: C=S.CCC(S)(Cl)CC
Barrier: 73.2 ± 0.6 kcal/mol
Reaction energy: 33.9 ± 0.6 kcal/mol

Reactant: CCC(Cl)(CC)SSC
Product: CCC(C)(CCl)SSC
Barrier: 73.5 ± 0.6 kcal/mol
Reaction energy: 0.3 ± 0.6 kcal/mol

Reactant: CC1=CC(C)=C(C)CC1
Product: CC1=CCC(C)C(C)=C1
Barrier: 45.7 ± 0.4 kcal/mol
Reaction energy: 0.3 ± 0.4 kcal/mol

Reactant: CC1=CC(C)=C(C)CC1
Product: CC1=C[C@H](C)[C@@H]2C[C@]12C
Barrier: 68.2 ± 0.4 kcal/mol
Reaction energy: 12.8 ± 0.4 kcal/mol

Reactant: CC1=CC(C)=C(C)CC1
Product: C=C1C=C(C)C(C)CC1
Barrier: 69.3 ± 0.4 kcal/mol
Reaction energy: 0.5 ± 0.4 kcal/mol

Reactant: CC1=CC(C)=C(C)CC1
Product: C=C1[C@H]2[C@H](C)CC[C@@]12C
Barrier: 106.5 ± 2.0 kcal/mol
Reaction energy: 25.1 ± 0.4 kcal/mol